Calculated reactions, lowest barriers found (gas phase, electronic energies; products apart; closed-shell steps only; from a machine-learned potential)

Start: NCC(CC1CC1)OC(F)(F)F

| product | barrier (eV) | reaction energy (eV) | kind |
|---|---|---|---|
| N/C=C\CC1CC1.OC(F)(F)F | 2.66 ± 0.04 | 0.55 ± 0.04 |  |
| C=C(CC1CC1)OC(F)(F)F.N | 3.03 ± 0.04 | 0.67 ± 0.04 | loss of ammonia |
| C/C=C\CC(CN)OC(F)(F)F | 3.07 ± 0.09 | -0.28 ± 0.04 |  |
| C=CCCC(CN)OC(F)(F)F | 3.29 ± 0.09 | -0.20 ± 0.04 |  |
| NC[C@H]1C[C@@H](CCF)C(F)(F)O1 | 5.23 ± 0.09 | -0.80 ± 0.04 |  |

Start: CCC(CN)[Si](C)(C)C

| product | barrier (eV) | reaction energy (eV) | kind |
|---|---|---|---|
| C=C(CC)[Si](C)(C)C.N | 2.83 ± 0.03 | 0.47 ± 0.03 | loss of ammonia |
| C/C=C/[Si](C)(C)C.CN | 3.39 ± 0.09 | 0.87 ± 0.03 | loss of methylamine |
| C.CCC(CN)=[Si](C)C | 4.06 ± 0.03 | 2.09 ± 0.03 | loss of methane |
| C=N.CCC[Si](C)(C)C | 4.36 ± 0.03 | 0.85 ± 0.03 |  |